Calculated reaction energies (gas phase, electronic energies; products apart; closed-shell steps only; ±0.6 kcal/mol)

Reactions of CC/C(=C\O)CCBr
- Br.C=C/C(=C/O)CC: ΔE +16.4 kcal/mol  (loss of hydrogen bromide)
- CCC([C]O)CCBr: ΔE +45.4 kcal/mol  ([1,2] hydrogen shift)
- CCC(C=O)CCBr: ΔE -7.4 kcal/mol  ([1,3] hydrogen shift)
- C.C=C(C=O)CCBr: ΔE +9.1 kcal/mol  (loss of methane)
- Br.OC=C1CCCC1: ΔE +4.7 kcal/mol  (loss of hydrogen bromide)